Addition, calculated (gas phase, electronic energies; relative to separate molecules; closed-shell steps only)

(reaction energy; eV)
COC(=O)C1=CC1.c1c[nH]cn1>>COC(=O)C1=C[C@@H]1[C@@H]1N=CCN1  0.02 ± 0.04
C=CCC1=CC1.CS>>C=CC[C@@H]1C[C@H]1SC  -2.10 ± 0.02
C1=C(c2cccs2)C1.C=CO>>C=COC1CC=C(C2=CC2)S1  0.20 ± 0.03
CC(=O)NC1=CC1.O=COO>>CC(=O)/N=C1/C[C@@H]1[C@@H](O)OO  -0.58 ± 0.03
CC(=O)O.CS(=O)C1=CC1>>[CH2-][S+](OC(C)(O)O)C1=CC1  1.37 ± 0.03
C#CC1=CC1.CO>>C=C=C1CC1OC  -1.33 ± 0.01